Computed reactions and their energies (gas phase, electronic energies; reactants and products apart; closed-shell steps only; ±0.6 kcal/mol)

CC1=CC=C[C:1](C)(N)[NH:2]1 → CC(/C=C\C=[C:1](/C)N)=[NH:2] (ring opening): broken C1-N2; ΔE = +13.2 kcal/mol

CC1=[CH:1]C=C[C:2](C)([NH2:3])[NH:4]1 → CC([CH2:1]/C=C\[C:2](C)=[NH:3])=[NH:4] (rearrangement): broken C2-N4, N3-H5; formed C1-H5; ΔE = +16.3 kcal/mol

CC1([NH2:3])N[C:1](C)=CC=[CH:2]1 → C[C@@]12N[C@@H:1](C)C=C[C@@H:2]1[NH:3]2 (rearrangement): broken N3-H4; formed C1-H4, C2-N3; ΔE = +24.6 kcal/mol

C[C:1]1=CC=[CH:2]C(N)([CH3:3])N1 → C[C@@H:1]1C=C[C@@H:2]2[C@](N)(N1)[CH2:3]2 (rearrangement): broken C3-H4; formed C1-H4, C2-C3; ΔE = +22.9 kcal/mol

CC1=[CH:1]C=C[C:2](C)([NH2:3])N1 → CC1=[C:1]=CC=[C:2](C)N1.[NH3:3] (loss of ammonia): broken C1-H4, C2-N3; formed N3-H4; ΔE = +46.1 kcal/mol

NCC(O[SH:2])=[C:1]=O → NC/C(=[O+]/[S-:2])[CH:1]=O ([1,4] hydrogen shift): broken S2-H3; formed C1-H3; ΔE = +9.7 kcal/mol

O=[C:3]=C(OS)[CH2:2][NH2:1] → O=[C:3](C(OS)=[CH2:2])[NH2:1] ([1,3] shift of a group): broken N1-C2; formed N1-C3; ΔE = -35.8 kcal/mol

N[CH2:1]C(OS)=[C:2]=O → N/[CH:1]=C(\OS)[CH:2]=O ([1,3] hydrogen shift): broken C1-H3; formed C2-H3; ΔE = -22.4 kcal/mol

O=[C:3]=[C:2](C[NH2:1])OS → O=[C:3]1[NH:1]C[CH:2]1OS (rearrangement): broken N1-H4; formed N1-C3, C2-H4; ΔE = -23.5 kcal/mol

CC1CN=[C:1]=C1[NH2:2] → CC1CN=[CH:1]C1=[NH:2] ([1,3] hydrogen shift): broken N2-H3; formed C1-H3; ΔE = -58.4 kcal/mol

CC1[CH2:1][N:2]=C=[C:3]1N → C[C@H]1[CH2:1][C@@:3]1(N)C#[N:2] ([1,3] shift of a group): broken C1-N2; formed C1-C3; ΔE = -51.4 kcal/mol

N[C:3]1=[C:2]=NCC1[CH3:1] → N[C@:3]12[C@H](CN=[CH:2]1)[CH2:1]2 (rearrangement): broken C1-H4; formed C1-C3, C2-H4; ΔE = -44.2 kcal/mol

CC[O:3][O:4]C#[N:5].NC1C([C:1]N)=[CH:2]1 → CC[O:3][C@@H:2]1/C(=[C:1](/N)[N:5]=C=[O:4])[C@@H]1N (two become one): broken O3-O4; formed C1-N5, C2-O3; ΔE = -145.4 kcal/mol

CCOO[C:3]#[N:4].NC1C=C1[C:2][NH2:1] → CCOO/[CH:3]=[N:4]/[C:2](C1=CC1N)=[NH:1] (addition): broken N1-H5; formed C2-N4, H5-C3; ΔE = -58.6 kcal/mol

C[C@]1(CO)[CH2:1][C@H:2]1C[SH:3] → CC(CO)([CH3:1])[CH:2]1C[S:3]1 (rearrangement): broken C1-C2, S3-H4; formed C1-H4, C2-S3; ΔE = -9.3 kcal/mol

C[C@:1]1(CO)C[C@H:2]1[CH2:3][SH:4] → C[C:1](CO)(C[CH:2]=[CH2:3])[SH:4] (rearrangement): broken C1-C2, C3-S4; formed C1-S4; ΔE = -4.0 kcal/mol

C[C@:1]1(C[OH:2])C[C@H:3]1CS → C[C:1]1(C[CH2:3]CS)C[O:2]1 (rearrangement): broken C1-C3, O2-H4; formed C1-O2, C3-H4; ΔE = +4.3 kcal/mol

C[C@@:1]1([CH2:2][OH:3])[C@H](CS)[CH2:4]1 → C[C@@H:1]([C@H](CS)[CH3:4])[CH:2]=[O:3] (rearrangement): broken C1-C4, C2-H5, O3-H6; formed C1-H5, C4-H6; ΔE = -14.5 kcal/mol

C[C@@:1]1([CH2:2]O)[C@H](CS)[CH2:3]1 → C/[C:1](C(CS)[CH3:3])=[CH:2]\O (rearrangement): broken C1-C3, C2-H4; formed C3-H4; ΔE = -6.2 kcal/mol

C[C@]1(CO)C[C@H:1]1[CH2:2][SH:3] → CC1(CO)C[C:1]1=[CH2:2].[SH2:3] (loss of hydrogen sulfide): broken C1-H4, C2-S3; formed S3-H4; ΔE = +32.1 kcal/mol

CO/[C:1](Br)=C/[OH:2].O[C:3]1=[N:4]NC1 → CO[C@:1](Br)(C=[O:2])[C@@:3]1(O)CN[NH:4]1 (addition): broken O2-H5; formed C1-C3, H5-N4; ΔE = -22.4 kcal/mol

C1N[N:2]=C1[OH:1].CO/C(Br)=C/O → C1N[NH:2]C1=[O:1].CO/C(Br)=C/O (hydrogen shift, carried by another molecule): broken O1-H3; formed N2-H3; ΔE = -12.7 kcal/mol

CO/[C:1](Br)=[CH:2]/O.O[C:3]1=N[NH:4]C1 → CO[C@H:1](Br)[C@@H:2](O)[C@@:3]1(O)C[N:4]=N1 (addition): broken N4-H5; formed C1-H5, C2-C3; ΔE = -22.6 kcal/mol

CO/[C:1](Br)=[CH:2]/O.OC1=[N:3]N[CH2:4]1 → CO[C:1](Br)([CH2:2]O)[N:3]1N[CH:4]=C1O (addition): broken C4-H5; formed C1-N3, C2-H5; ΔE = -11.9 kcal/mol